Calculated reactions and barriers (gas phase, electronic energies; reactants and products apart; machine-learned potential, ±0.8 kcal/mol)

C[C:2](=O)[O:1]CC(=O)Cl.C[NH:3]C>>C[C:2](=O)[N:3](C)C.O=C(Cl)C[OH:1]
broken O1–C2, N3–H4; formed O1–H4, C2–N3
Ea = 28.6 kcal/mol   energy change -3.3 kcal/mol

C[C:1](OCC(=O)Cl)=[O:2].C[NH:3]C>>C[C:1](OCC(=O)Cl)([OH:2])[N:3](C)C
broken N3–H4; formed C1–N3, O2–H4
Ea = 37.0 kcal/mol   energy change 2.0 kcal/mol